Calculated start, saddle point and product (gas phase, electronic energies; ±0.8 kcal/mol)

C/C=C(\F)C(=O)CCC(=O)F → C=C/C(F)=C(/O)CCC(=O)F ([1,5] hydrogen shift)

19
reactant, positions in Å
C 2.3 0.4 1.8
C 1.0 0.0 1.1
C -0.1 0.8 1.1
F -0.1 2.0 1.7
C -1.4 0.5 0.4
C -1.6 -0.8 -0.3
C -1.4 -0.5 -1.8
C 0.0 -0.2 -2.2
F 0.9 -1.3 -1.9
O 0.5 0.7 -2.7
O -2.3 1.3 0.5
H 3.1 0.4 1.0
H 2.2 1.4 2.2
H 2.6 -0.3 2.5
H 0.9 -0.9 0.6
H -0.9 -1.6 -0.0
H -2.6 -1.1 -0.2
H -2.0 0.3 -2.2
H -1.7 -1.4 -2.4

19
transition state, 80.5 kcal/mol above the reactant
C 1.7 1.0 1.3
C 1.1 -0.3 1.3
C -0.2 -0.3 1.9
F -0.3 0.7 2.8
C -0.9 0.1 0.7
C -1.4 -0.8 -0.3
C -1.1 -0.4 -1.8
C 0.3 -0.5 -2.1
F 0.8 -1.7 -1.9
O 1.0 0.4 -2.5
O -0.8 1.4 0.4
H 2.6 1.1 0.7
H 0.4 1.5 0.7
H 1.7 1.6 2.2
H 1.3 -1.0 0.5
H -1.0 -1.8 -0.1
H -2.5 -0.9 -0.2
H -1.5 0.6 -2.0
H -1.6 -1.1 -2.5

19
product, 6.7 kcal/mol relative to the reactant
C 2.3 -0.4 2.1
C 1.3 -0.5 1.3
C 0.2 0.4 1.2
F 0.4 1.5 2.0
C -0.9 0.4 0.5
C -1.3 -0.7 -0.5
C -1.2 -0.2 -1.9
C 0.2 0.1 -2.3
F 1.0 -0.9 -2.1
O 0.6 1.1 -2.8
O -1.8 1.4 0.5
H 3.1 -1.2 2.1
H -1.5 2.1 1.1
H 2.5 0.5 2.7
H 1.2 -1.4 0.6
H -0.7 -1.6 -0.3
H -2.3 -0.9 -0.3
H -1.8 0.7 -2.1
H -1.6 -1.0 -2.6

Bond lengths, start to saddle to product (Å; atoms in order): C1–H13 1.09, 1.58, 4.67; O11–H13 4.85, 1.23, 0.96